Easiest reactions found, calculated (gas phase, no zero-point energy; products apart; from a machine-learned potential, ±3 kJ/mol)

reaction, barrier, reaction energy (kJ/mol)
C=CCC(C)(N)OC(=C)C>>C=CCC(C)=N.CC(C)=O,118,4
C=CCC(C)(N)OC(=C)C>>C=CCC(=C)N.CC(C)=O,155,17
C=CCC(C)(N)OC(=C)C>>C=C1CCCCC(C)(N)O1,231,-63
C=CCC(C)(N)OC(=C)C>>C.C=CCC(=N)OC(=C)C,410,46